[R]CF with hydrazine: calculated barriers for 11 substituents R (gas phase, no zero-point energy; reactants and products apart; closed-shell steps only; lowest routes found; from a machine-learned potential)

R = difluoromethyl: FCC(F)F.NN → F.NNCC(F)F

barrier, reaction energy (kcal/mol)
R = methoxy, 47.4 ± 0.5, -5.7 ± 0.4
R = trimethylsilyl, 50.2 ± 0.6, -10.9 ± 0.6
R = methylsulfonyl, 53.1 ± 0.6, -13.3 ± 0.6
R = difluoromethyl, 59.4 ± 0.5, -10.8 ± 0.5
R = carboxymethyl, 60.4 ± 0.6, -7.0 ± 0.6
R = aminomethyl, 61.0 ± 0.5, -7.5 ± 0.4
R = H, 61.7 ± 0.3, -8.8 ± 0.3
R = isopropyl, 62.0 ± 0.5, -6.7 ± 0.5
R = trifluoromethyl, 62.5 ± 0.6, -11.9 ± 0.6
R = tert-butyl, 62.7 ± 0.6, -4.6 ± 0.6
R = cyanomethyl, 64.9 ± 0.5, -10.1 ± 0.5